Calculated relative energies of isomers, kcal/mol (gas phase, no zero-point energy; best shapes found; from a machine-learned potential, ±0.5 kcal/mol)

CC(F)C(=O)CN < C[C@H](F)[C@H](O)C=N < C/C(F)=C/C(N)O < CC(F)/C(O)=C\N < C[C@H](F)[C@@H]1O[C@@H]1N
0.0, 4.5, 7.5, 10.7, 19.4

C[C@H]1CC(=O)[C@H](c2ccco2)O1 < O=C1CCCOC1c1ccco1 < C/C=C/C(=O)C(O)c1ccco1 < C=CCC(=O)C(O)c1ccco1 < C=CC/C(O)=C(\O)c1ccco1
0.0, 3.3, 6.6, 11.2, 18.6

CC(=O)C/N=C/Cl < C/C(C=O)=N/CCl < C=C(CO)/N=C/Cl < CC1(/N=C/Cl)CO1
0.0, 7.7, 13.5, 19.4

N#CC(=C=S)CC(=O)P < N#CC#CSC(=P)CO < N#CC#CSC1(P)CO1 < N#C[C@H]1[C]S[C@@]2(CO2)P1
0.0, 23.6, 39.0, 45.3